[R]C1=CCC1 with ozone ([3+2] cycloaddition): computed barriers for 10 substituents R (gas phase, electronic energies; relative to separate molecules; lowest routes found; from a machine-learned potential)

R = 4-chlorophenyl: Clc1ccc(C2=CCC2)cc1.O=[O+][O-] → Clc1ccc([C@@]23CC[C@@H]2OOO3)cc1

R,barrier / kcal/mol,reaction energy / kcal/mol
2-furyl,-0.6 ± 1.1,-61.8 ± 1.1
phenyl,-0.5 ± 0.5,-62.0 ± 0.6
4-chlorophenyl,-0.3 ± 1.0,-61.7 ± 1.0
hydroxy,0.3 ± 0.3,-65.3 ± 0.4
carboxymethyl,0.4 ± 0.9,-67.5 ± 1.1
propargyl,1.6 ± 0.9,-67.0 ± 1.1
ethynyl,1.9 ± 0.7,-60.1 ± 0.8
fluoro,2.5 ± 0.9,-67.0 ± 1.1
bromo,2.6 ± 0.9,-62.8 ± 1.1
vinyl,3.1 ± 0.6,-60.2 ± 0.8